Computed reactant, transition state and product (electronic energies, gas phase; ±0.5 kcal/mol)

CB1CCCCS1 → C=CCCSBC

Start (Å)
C 2.35 -1.35 -0.26
B 1.04 -0.49 -0.19
C -0.26 -1.03 0.51
C -1.55 -0.25 0.28
C -1.34 1.25 0.45
C -0.54 1.86 -0.69
S 1.11 1.13 -0.93
H 3.22 -0.82 -0.65
H 2.18 -2.23 -0.88
H 2.60 -1.73 0.74
H -0.03 -1.05 1.59
H -0.39 -2.08 0.24
H -1.92 -0.43 -0.73
H -2.33 -0.59 0.96
H -0.82 1.44 1.40
H -2.30 1.77 0.50
H -0.36 2.92 -0.51
H -1.09 1.76 -1.62

Saddle point (Å), 48 kcal/mol above the start
C 1.48 -1.61 -0.98
B 0.65 -0.41 -0.35
C 0.06 -0.86 1.22
C -1.01 -0.30 0.50
C -1.32 1.18 0.63
C -0.42 2.02 -0.28
S 1.28 1.37 -0.26
H 1.78 -1.38 -2.01
H 0.90 -2.54 -1.01
H 2.38 -1.81 -0.40
H 0.57 -0.26 1.95
H 0.09 -1.94 1.36
H -0.37 -0.27 -1.06
H -1.78 -0.95 0.10
H -1.14 1.46 1.66
H -2.36 1.36 0.40
H -0.41 3.06 0.04
H -0.79 1.98 -1.31

Product (Å), 30 kcal/mol from the start
C 2.34 -1.12 -1.57
B 1.04 -0.30 -1.30
C -0.99 -1.19 1.81
C -1.56 -0.29 1.00
C -1.31 1.18 1.07
C -0.60 1.72 -0.17
S 1.12 1.16 -0.29
H 2.55 -1.14 -2.64
H 2.19 -2.16 -1.28
H 3.23 -0.75 -1.06
H -0.30 -0.88 2.59
H -1.20 -2.25 1.71
H -0.01 -0.60 -1.78
H -2.23 -0.64 0.22
H -0.72 1.42 1.96
H -2.27 1.70 1.16
H -0.56 2.81 -0.13
H -1.13 1.43 -1.08

Bond lengths, start to saddle to product (Å; atoms in order): B2–C3 1.57, 1.74, 3.82; C4–H13 1.09, 1.69, 3.20; B2–H13 3.00, 1.25, 1.19